Calculated barriers (gas phase, electronic energies; relative to separate molecules; closed-shell steps only; machine-learned potential)

CC(O)N1C(=O)SN1O.CN/C(O)=N\O

| product | barrier (kcal/mol) |
|---|---|
| CN/C(=N\O)O[C@]1(O)SN(O)N1[C@@H](C)O | 31 ± 1 |

C=CC(C=C)CCCC

| product | barrier (kcal/mol) |
|---|---|
| C=C/C=C/C.C=CCC | 55 ± 1 |
| C=C/C=C\C.C=CCC | 57 ± 1 |
| C=CC1(CCCC)CC1 | 65 ± 1 |
| C#C.C/C=C/CCCC | 70 ± 1 |
| C=C[C@H]1C[C@@H](CC)[C@H]1C | 71 ± 2 |
| C=C/C(=C\C)CCCC | 84 ± 1 |
| C=C[C@@H]1CC[C@@H](C)CC1 | 101 ± 1 |
| C=C[C@H]1CC[C@@H](CC)C1 | 104 ± 1 |

C/C=N\C(=C=O)CC(C)C

| product | barrier (kcal/mol) |
|---|---|
| C=C/N=C/CC(C)C.[C-]#[O+] | 58 ± 1 |
| CC(C)CC1=NCCC1=O | 68 ± 1 |
| C/C=N\C#CO.C=C(C)C | 70 ± 1 |
| CC/N=C1/CC(C)CC1=O | 84 ± 1 |
| C=CN=C=C=O.CC(C)C | 95 ± 2 |